Lowest calculated barriers found (gas phase, no zero-point energy; closed-shell steps only; machine-learned potential, ±1.7 kJ/mol)

Start: CC[C@H](O)[C@@H]1CC[C@]1(C)O

| product | reaction energy (kJ/mol) | barrier (kJ/mol) |
|---|---|---|
| CC[C@H](O)[C@H](CC)C(C)=O | -61 | 302 |